Computed reactions, easiest found (gas phase, electronic energies; reactants and products apart)

CC=C(O)O.Cc1n[nH][nH]n(N=S)o1

| product | barrier (eV) | reaction energy (eV) | kind |
|---|---|---|---|
| C=CC(O)(O)SNn1[nH][nH]nc(C)o1 | 0.63 ± 0.04 | -0.84 ± 0.04 | addition |

* * *

C#CC(C)(O)OC

| product | barrier (eV) | reaction energy (eV) | kind |
|---|---|---|---|
| C#CC(C)=O.CO | 1.90 ± 0.01 | +0.44 ± 0.01 | loss of methanol |
| C=C=C(C)O.C=O | 2.06 ± 0.02 | +0.55 ± 0.01 | loss of formaldehyde |
| C#C.COC(C)=O | 2.52 ± 0.01 | -0.17 ± 0.01 | loss of acetylene |
| COC=C=C(C)O | 2.65 ± 0.01 | -0.08 ± 0.01 | [1,3] shift of a group |
| C=C1OC1(C)OC | 3.29 ± 0.01 | +0.01 ± 0.01 |  |

* * *

CSN(S)C(C)=O

| product | barrier (eV) | reaction energy (eV) | kind |
|---|---|---|---|
| C[SH+]N([S-])C(C)=O | 1.58 ± 0.02 | +1.42 ± 0.02 | [1,3] hydrogen shift |
| CSO/C(C)=N/S | 1.80 ± 0.02 | +0.69 ± 0.02 | [1,3] shift of a group |
| C/C(O)=N\S.C=S | 1.88 ± 0.02 | +0.98 ± 0.02 |  |
| C/C(O)=N/S.C=S | 2.22 ± 0.02 | +1.00 ± 0.02 |  |
| C=C(O)N(S)SC | 2.99 ± 0.02 | +0.95 ± 0.02 | [1,3] hydrogen shift |
| CC=O.CSN=S | 3.42 ± 0.02 | +1.55 ± 0.09 | loss of acetaldehyde |

* * *

O=C1C=CC([O-])(F)C=C1Cl

| product | barrier (eV) | reaction energy (eV) | kind |
|---|---|---|---|
| O=C1C=C(Cl)C([O-])=CC1F | 0.31 ± 0.03 | +0.12 ± 0.03 | [1,2] shift of a group |
| O=C1C=CC([O-])=C(Cl)C1F | 0.31 ± 0.03 | +0.07 ± 0.03 | [1,2] shift of a group |

* * *

C[Si@H]1COC[C@@H]1Br

| product | barrier (eV) | reaction energy (eV) | kind |
|---|---|---|---|
| Br.C[SiH]1C=COC1 | 2.35 ± 0.02 | +0.44 ± 0.02 | loss of hydrogen bromide |
| C[C@@H]1COC[Si@H]1Br | 2.47 ± 0.02 | -1.14 ± 0.02 |  |
| Br.C[Si]1=CCOC1 | 2.90 ± 0.10 | +1.94 ± 0.02 | loss of hydrogen bromide |
| C[Si-]1C[OH+]CC1Br | 3.20 ± 0.02 | +2.83 ± 0.02 | hydrogen shift |
| C=C(Br)[SiH](C)CO | 3.21 ± 0.02 | +0.25 ± 0.02 |  |
| C[SiH](C)C(Br)C=O | 3.41 ± 0.09 | -0.53 ± 0.02 |  |

* * *

C/C=C(C)/C=C(\O)C(=O)F

| product | barrier (eV) | reaction energy (eV) | kind |
|---|---|---|---|
| CC/C(C)=C\C(=O)C(=O)F | 1.33 ± 0.03 | +0.02 ± 0.03 | [1,5] hydrogen shift |
| C/C=C(\C)[C@H]1C(=O)[C@]1(O)F | 2.48 ± 0.03 | +2.12 ± 0.03 |  |

* * *

COC(O)Cc1ccc(N)cc1

| product | barrier (eV) | reaction energy (eV) | kind |
|---|---|---|---|
| CO.Nc1ccc(CC=O)cc1 | 2.06 ± 0.04 | +0.70 ± 0.04 | loss of methanol |
| CO[C@H]1CC2=CC=C(N)C[C@H]2O1 | 3.55 ± 0.04 | +1.04 ± 0.04 |  |
| COC=O.Cc1ccc(N)cc1 | 3.72 ± 0.04 | +0.10 ± 0.04 |  |
| COC(O)CC1=CCC(=N)C=C1 | 3.92 ± 0.04 | +1.21 ± 0.04 |  |

* * *

C#CC(O)(CCC(=O)O)OC

| product | barrier (eV) | reaction energy (eV) | kind |
|---|---|---|---|
| C#CC(=O)CCC(=O)O.CO | 1.87 ± 0.02 | +0.43 ± 0.02 | loss of methanol |
| C=C=C(O)CCC(=O)O.C=O | 2.11 ± 0.02 | +0.57 ± 0.02 | loss of formaldehyde |
| C#C.COC(=O)CCC(=O)O | 2.64 ± 0.02 | -0.20 ± 0.02 | loss of acetylene |
| C#CC(O)(CC)OC.O=C=O | 3.32 ± 0.02 | -0.22 ± 0.02 | loss of carbon dioxide |

* * *

C=C(C)CC(O)(CF)OC

| product | barrier (eV) | reaction energy (eV) | kind |
|---|---|---|---|
| C=C(C)C.COC(=O)CF | 1.77 ± 0.03 | -0.04 ± 0.03 |  |
| C=C(C)CC(=O)CF.CO | 1.93 ± 0.03 | +0.52 ± 0.03 | loss of methanol |
| C=C(C)/C=C(/O)CF.CO | 2.94 ± 0.03 | +0.92 ± 0.03 | loss of methanol |
| C=C(C)C.CO/C(O)=C/F | 2.97 ± 0.03 | +1.21 ± 0.03 |  |
| C=C(C)C/C(=C/F)OC.O | 3.08 ± 0.03 | +0.90 ± 0.03 | loss of water |
| C=C(C)CC(=O)OC.CF | 3.76 ± 0.03 | -0.09 ± 0.03 | loss of fluoromethane |

* * *

C=C(C)C(O)(S)CCCN

| product | barrier (eV) | reaction energy (eV) | kind |
|---|---|---|---|
| C=C(C)C(=S)CCCN.O | 1.86 ± 0.03 | +0.38 ± 0.03 | loss of water |
| C=C(C)C(=O)CCCN.S | 1.91 ± 0.03 | +0.30 ± 0.03 | loss of hydrogen sulfide |
| CC1(C)SC1(O)CCCN | 2.24 ± 0.03 | -0.24 ± 0.03 |  |
| C=C(C)/C(O)=C/CCN.S | 2.38 ± 0.03 | +0.69 ± 0.03 | loss of hydrogen sulfide |
| C=C(C)C(O)=S.CCCN | 3.45 ± 0.03 | +0.25 ± 0.03 |  |
| C=C(C)C(=O)S.CCCN | 3.74 ± 0.03 | +0.19 ± 0.03 |  |

* * *

CO[C@H](O)C[C@@H]1CO1

| product | barrier (eV) | reaction energy (eV) | kind |
|---|---|---|---|
| CO.O=CCC1CO1 | 2.08 ± 0.01 | +0.77 ± 0.01 | loss of methanol |
| COC(O)CCC=O | 2.70 ± 0.09 | -0.94 ± 0.01 |  |
| COC(O)CC(C)=O | 2.93 ± 0.09 | -1.26 ± 0.01 |  |

* * *

C=C1CC[SiH](OC)C1

| product | barrier (eV) | reaction energy (eV) | kind |
|---|---|---|---|
| C=C(C)CC/[Si-]=[O+]/C | 2.25 ± 0.03 | +1.46 ± 0.02 |  |
| C=CC(=C)C[SiH2]OC | 3.26 ± 0.02 | +0.91 ± 0.02 |  |
| CO[Si@H]1C[C@]2(C)C[C@H]12 | 3.49 ± 0.09 | +0.84 ± 0.02 |  |
| CO[Si@H]1C[C@@]2(C)C[C@@H]12 | 3.64 ± 0.09 | +0.82 ± 0.02 |  |
| C.C=C1CC[Si](=O)C1 | 3.82 ± 0.03 | +0.62 ± 0.02 | loss of methane |
| C=C(C)C/C=[SiH]/OC | 4.16 ± 0.03 | +1.93 ± 0.02 |  |
| C#CCC[SiH](C)OC | 4.88 ± 0.03 | +1.16 ± 0.02 |  |